Loss of hydrogen fluoride, calculated reaction energy (gas phase, no zero-point energy; products apart; closed-shell steps only; from a machine-learned potential)

(reaction energy; kJ/mol)
- CC1CNC(F)=C1Br → CC1CN=C=C1Br.F: +301 ± 9
- C=C[C@@H](F)[C@]1(F)CN1 → C=C/C(F)=C1\CN1.F: +93 ± 2
- CC(C)N(C)C(=O)CF → CC1CCC(=O)N1C.F: -60 ± 3
- CO[C@@H]1C[C@H]1/C=C/C(F)(F)F → CO[C@@H]1C[C@H]1C=C=C(F)F.F: +197 ± 3
- C=C[C@@H]1C[C@@H]1CF → C=CC1CC1=C.F: +93 ± 2
- OC1CCC=C=C1F → F.OC1C#CC=CC1: +97 ± 2
- CC(=O)O[C@@H]1C[C@@H]1/C=C\C(F)F → CC(=O)OC1C/C1=C\C=C\F.F: +110 ± 4
- CC/C(=C(/C)C=O)C(F)CC → C/C=C\C(CC)=C(/C)C=O.F: +49 ± 3
- CC(CCS)C(=O)F → CC1CCSC1=O.F: 0 ± 2
- C=C[C@@H](F)[C@]1(F)CN1 → C=C=CC1(F)CN1.F: +100 ± 2
- C[C@@H]([C@@H](F)Cl)P(N)ON → C/C(=C\Cl)P(N)ON.F: +53 ± 3
- C=C/C=C1\CNC1(F)CC → C=C/C=C1\CN=C1CC.F: +43 ± 3
- C/N=C(\F)C(=S)CO → C/N=C1\OCC1=S.F: +86 ± 2
- O=NC1(F)C=CCO1 → F.O=Nc1ccco1: -9 ± 2
- C[C@@]1(F)CO[C@](C)(C=O)C1 → C=C1COC(C)(C=O)C1.F: +78 ± 3
- CC(N)(F)CCF → CC(=N)CCF.F: +68 ± 2
- CSC(C)(Cl)CF → CSC1(Cl)CC1.F: +85 ± 2
- C=CC(O)(F)CCC → C=C=C(O)CCC.F: +136 ± 2